Addition, calculated reaction energy and barrier (gas phase, no zero-point energy; relative to separate molecules; closed-shell steps only)

reaction energy, barrier in kJ/mol
COC(N)CN.O=N[C@@H]1C2=C[C@H]21 → CO[C@H](N)C[NH2+][C@H]1[C-]2[C@@H]1[C@@H]2N=O: 39 ± 4, 98 ± 4
CC#CCC=N.[CH2-][S+](C)C → C/C(=[C-]/CC=N)C[S+](C)C: 12 ± 3, 90 ± 3
COC(N)CN.O=N[C@@H]1C2=C[C@H]21 → CO[C@@H](CN)[NH2+][C@H]1[C-]2[C@@H]1[C@@H]2N=O: 32 ± 4, 108 ± 4
C=C/C(P)=C\O.C=CON(C)S → C=C/C(P)=C\OC(C)ON(C)S: -95 ± 4, 141 ± 4
CCC(O)=S.CPC(C)Cl → CC[C@@](O)(S)CP[C@H](C)Cl: -26 ± 3, 308 ± 3
C#CC.OC(Br)N=S → C/C=C/S/N=C(\O)Br: -241 ± 9, 72 ± 9
C=CCCF.C[SiH2]C(O)=S → C[SiH2]C(O)SC/C=C\CF: -14 ± 3, 130 ± 3
CC(N)CC#N.O=C(F)C(O)F → CC(N)CC(=N)O/C(F)=C(/O)F: 102 ± 4, 217 ± 4
C=N/N=C/O.C[C@@H](Cl)[C@H](S)Br → C=NN[C@@H](O)S[C@H](Br)[C@@H](C)Cl: -35 ± 3, 98 ± 3
N=CC(O)N=S.SCC1=CCO1 → N=C[C@@H](O)NS[C@@]1(CS)C=CO1: -154 ± 4, 85 ± 4
Cc1ccc[nH]1.O=NC1=NC1Cl → CC1=NC=C[C@@H]1[C@]1(N=O)N[C@@H]1Cl: -118 ± 4, 152 ± 4
C/N=C1\CC1=S.CC1(N)C=C1N → CN[C@@]1([C@@H]2C(=N)[C@]2(C)N)CC1=S: -175 ± 4, 116 ± 4
CP1CC=C1N.FC1(Br)C=CC1 → CP1C=C[C@@]1(N)[C@H]1C[C@@](F)(Br)C1: -106 ± 4, 147 ± 4
C=C(O)[C-]1C2O[S+]12.NOC(=O)SN → NOC(O)(C/C([O-])=C1\C2O[S+]12)SN: -55 ± 4, 95 ± 4
C1=CC12CO2.CC(=O)C1=NN1 → CC(=O)C1=NN1[C@@H]1C[C@@]12CO2: -182 ± 3, 45 ± 3
CS/C=C(\C)Cl.O=C(S)CCF → CSCC(C)(Cl)OC(=S)CCF: -34 ± 4, 124 ± 4
CC(N)C(=N)F.CC(O)C#N → CC(O)=C=N[C@@](N)(F)[C@H](C)N: 58 ± 3, 185 ± 3
CN1SC([O-])=C=[S+]1.N/C=C(/F)CN → CN1SC(=O)[C@@H]([C@@](F)(C=N)CN)S1: -240 ± 4, 127 ± 4
C=C(F)OC=S.S=c1nc[nH]o1 → FC(Cn1cnc(=S)o1)OC=S: -114 ± 4, 252 ± 4
C=COC(F)=S.COC(C)P → C=CO[C@@H](F)SP[C@H](C)OC: -91 ± 3, 226 ± 3
C/N=c1/occ(O)s1.ClC[C@@H]1[C@H]2C[C@@H]12 → CN[C@@]1([C@]2(CCl)[C@@H]3C[C@@H]32)OC=C(O)S1: -30 ± 4, 323 ± 5
CC(Cl)=C(N)N.N#CC1(N)NN1 → C=C(Cl)C(N)(N)C(=N)C1(N)NN1: -18 ± 4, 169 ± 4
CC1=CC1(F)S.CCCOSO → C[C@@]1(CCCOSO)C[C@@]1(F)S: -160 ± 4, 342 ± 4
CC(C)=[BH-]C#[O+].N/N=C1\N=NO1 → CC(C)([BH-]=C=O)[N+]1=N/C(=N\N)O1: 7 ± 9, 60 ± 9
CC(F)(P)CCl.CC(F)SC=O → C[C@@H](F)S[C@H](O)P[C@](C)(F)CCl: -42 ± 4, 179 ± 4